Computed reactions and barriers (electronic energies, gas phase; reactants and products apart; closed-shell steps only; from a machine-learned potential)

CN1[CH:1]=[C:2]1CF.N[C:3](N)=[C:4](F)Cl>>CN1[C@H:1]2[C@:2]1(CF)[C:3](N)(N)[C@@:4]2(F)Cl
formed C1–C4, C2–C3
Ea = 38 ± 4 kJ/mol, ΔE = -261 ± 4 kJ/mol

C[N:1]1C=[C:2]1CF.NC([NH2:3])=[C:4](F)Cl>>C[NH+:1]1[CH-][C:2]1(CF)[C:4](F)(Cl)C(N)=[NH:3]
broken N3–H5; formed N1–H5, C2–C4
Ea = 58 ± 4 kJ/mol, ΔE = -135 ± 4 kJ/mol

C=C[C@H:1]1[C@H:2](F)[O:3][C:4]1(C)C>>C=C[CH:1]=[C:4](C)C.F[CH:2]=[O:3]
broken C1–C2, O3–C4
Ea = 206 ± 3 kJ/mol, ΔE = 0 ± 3 kJ/mol

C[C:3]1([CH3:4])O[C@@H](F)[C@@H:2]1C=[CH2:1]>>C[C:3](OC(F)/[CH:2]=C\[CH3:1])=[CH2:4]
broken C2–C3, C4–H5; formed C1–H5
Ea = 208 ± 3 kJ/mol, ΔE = +17 ± 3 kJ/mol

C=C[C@H:1]1[C@H:2](F)[O:3][C:4]1(C)C>>C=C/[CH:1]=[CH:2]/F.C[C:4](C)=[O:3]
broken C1–C4, C2–O3
Ea = 274 ± 3 kJ/mol, ΔE = +43 ± 3 kJ/mol

C[C:3]1([CH3:4])O[C@@H](F)[C@@H:2]1C=[CH2:1]>>C[C:3](OC(F)/[CH:2]=C/[CH3:1])=[CH2:4]
broken C2–C3, C4–H5; formed C1–H5
Ea = 276 ± 3 kJ/mol, ΔE = +16 ± 3 kJ/mol

C[C:3]1(C)O[C@@H](F)[C@@H:2]1C=[CH2:1]>>C[C:3]1(C)OC(F)[CH:2]=C[CH2:1]1
broken C2–C3; formed C1–C3
Ea = 280 ± 9 kJ/mol, ΔE = -79 ± 3 kJ/mol

C[C@@H:1](Cl)[C@@H:2]1C[C@:3]1(F)C=[O:4]>>C/[C:1](Cl)=[CH:2]/C/[C:3](F)=C\[OH:4]
broken C1–H5, C2–C3; formed O4–H5
Ea = 163 ± 3 kJ/mol, ΔE = +10 ± 3 kJ/mol

O=C[C@@]1(F)C[C@H]1[C@@H:2]([CH3:1])[Cl:3]>>O=C[C@@]1(F)C[C@H]1[CH:2]=[CH2:1].[ClH:3]
broken C1–H4, C2–Cl3; formed Cl3–H4
Ea = 232 ± 3 kJ/mol, ΔE = +85 ± 3 kJ/mol

C[C@@H](Cl)[C@@H:1]1C[C@:2]1(F)[CH:3]=O>>CC(Cl)[CH2:1]C[C:2](F)=[C:3]=O
broken C1–C2, C3–H4; formed C1–H4
Ea = 243 ± 3 kJ/mol, ΔE = +31 ± 3 kJ/mol

C[C@@H](Cl)[C@@H:1]1C[C@@:2]1(C=O)[F:3]>>CC(Cl)[C:1]1=[C:2](C=O)C1.[FH:3]
broken C1–H4, C2–F3; formed F3–H4
Ea = 343 ± 3 kJ/mol, ΔE = +150 ± 3 kJ/mol

C[C@@H](Cl)[C@@H]1[CH2:1][C@@:2]1(C=O)[F:3]>>C[C@@H](Cl)[C@@H]1[CH:1]=[C:2]1C=O.[FH:3]
broken C1–H4, C2–F3; formed F3–H4
Ea = 355 ± 3 kJ/mol, ΔE = +151 ± 3 kJ/mol

F[C@]1([CH:2]=[O:3])C[C@H]1[C@H](Cl)[CH3:1]>>F[C@]12C[C@H]1[C@H](Cl)[CH2:1][C@H:2]2[OH:3]
broken C1–H4; formed C1–C2, O3–H4
Ea = 362 ± 3 kJ/mol, ΔE = -3 ± 3 kJ/mol

CC(=O)[C:2](C)([NH:1]C)[NH2:3]>>CC(=O)[C:2](C)=[NH:3].C[NH2:1]
broken N1–C2, N3–H4; formed N1–H4
Ea = 244 ± 2 kJ/mol, ΔE = +62 ± 2 kJ/mol

CC([C:3](C)([NH:2][CH3:1])[NH2:4])=[O:5]>>C/C(=[C:3](\C)[NH2:4])[OH:5].[CH2:1]=[NH:2]
broken C1–H6, N2–C3, N4–H7; formed N4–H6, O5–H7
Ea = 268 ± 2 kJ/mol, ΔE = +111 ± 2 kJ/mol

CC(=O)[C:2](C)([NH:1]C)[NH2:3]>>CC(=O)/[C:2](C)=[N:1]\C.[NH3:3]
broken N1–H4, C2–N3; formed N3–H4
Ea = 275 ± 2 kJ/mol, ΔE = +62 ± 2 kJ/mol

C[NH:1][C:2](C)(N)[C:3](=O)[CH3:4]>>C/[N:1]=[C:2](/C)N.[CH4:4].[O+]#[C-:3]
broken N1–H5, C2–C3, C3–C4; formed C4–H5
Ea = 311 ± 3 kJ/mol, ΔE = +45 ± 2 kJ/mol

CO[C:1][CH2:2]O>>CO/[CH:1]=[CH:2]\O
broken C2–H3; formed C1–H3
Ea = 66 ± 1 kJ/mol, ΔE = -224 ± 1 kJ/mol

N=[C:3]=C(O)[NH2:4].SC1C=N[C:2]1=[O:1]>>N=[C:3](C(O)=[NH:4])[C@@:2]1([OH:1])N=C[C@@H]1S
broken N4–H5; formed O1–H5, C2–C3
Ea = 28 ± 3 kJ/mol, ΔE = -190 ± 3 kJ/mol

CO[C:1][CH2:2]Oc1ccccc1>>CO/[CH:1]=[CH:2]\Oc1ccccc1
broken C2–H3; formed C1–H3
Ea = 82 ± 2 kJ/mol, ΔE = -196 ± 2 kJ/mol

[C](CO[c:2]1cccc[cH:3]1)O[CH3:1]>>[C]1CO[C@@H:2]2C=CC=C[C@H:3]2[CH2:1]O1
broken C1–H4; formed C1–C3, C2–H4
Ea = 517 ± 2 kJ/mol, ΔE = +81 ± 2 kJ/mol

C/C(=[NH+]/[C:2]1(C)C[O:1]1)[OH:3]>>CC(/[NH+]=[C:2](/C)C[OH:1])=[O:3]
broken O1–C2, O3–H4; formed O1–H4
Ea = 44 ± 2 kJ/mol, ΔE = -29 ± 2 kJ/mol

C/C(=[NH+]/C1(C)[CH2:1][O:2]1)[OH:3]>>CC1=[NH+]C(C)([OH:2])[CH2:1][O:3]1
broken C1–O2, O3–H4; formed C1–O3, O2–H4
Ea = 173 ± 2 kJ/mol, ΔE = -97 ± 2 kJ/mol

C/C(O)=[NH+:3]/[C:2]1(C)O[CH2:1]1>>CC(=[OH+])/[N:3]=[C:2](/C)O[CH3:1]
broken C1–C2, N3–H4; formed C1–H4
Ea = 338 ± 2 kJ/mol, ΔE = -20 ± 2 kJ/mol